Calculated reactions, lowest barriers found (gas phase, electronic energies; machine-learned potential, ±0.8 kcal/mol)

{"reactant": "C[N+]1=CC2(N=N)OC[BH-]12", "reactions_kcal_mol": [{"product": "CN1B[C@]2(CO2)[C@H]1N=N", "barrier": 54, "reaction_energy": -12}]}